Isomers, calculated energies in kJ/mol (electronic energies, gas phase; best shapes found; ±3 kJ/mol)

C=CCC/C(=N\N)C(C)Br < C=CCN(N)C(=C)C(C)Br < C=C([C@H](C)Br)N1C[C@H](C)N1 < C=C[CH-]/[N+](N)=C(\C)C(C)Br < C=CC[NH+](N)C(=C)[C-](C)Br
0, 67, 78, 139, 271